Calculated reactions, lowest barriers found (electronic energies, gas phase; reactants and products apart; closed-shell steps only)

reaction, barrier, reaction energy (kJ/mol)
C/N=C/B(C)C.FC12CN1CO2>>C=[N+]1COC1(F)[B-](C)(C)/C=N/C,238 ± 10,-22 ± 4
C=C(CPC(C)CC)C(=O)F>>CC[C@@H](C)P1C[C@]1(C)C(=O)F,215 ± 3,-32 ± 3
C=C(CPC(C)CC)C(=O)F>>CC[C@@H](C)P1C[C@@]1(C)C(=O)F,217 ± 9,-29 ± 3
C=C(CPC(C)CC)C(=O)F>>C=C1CP(C(C)CC)C1=O.F,275 ± 3,+86 ± 3
C=C(CPC(C)CC)C(=O)F>>C=C(C=O)CP(F)C(C)CC,283 ± 3,-28 ± 3
C=C(CPC(C)CC)C(=O)F>>C=C1CP([C@@H](C)CC)O[C@H]1F,315 ± 3,-30 ± 3
C=C(CPC(C)CC)C(=O)F>>C=C1CP([C@@H](C)CC)O[C@@H]1F,326 ± 3,-32 ± 3
CNC(C)N=S.COCC(O)=S>>CN/C(C)=N/SSC(O)COC,52 ± 9,-190 ± 9
C=C1CC(CC)CP1>>CC[C@@H]1C[C@@H]2CP2C1,215 ± 9,-10 ± 2
C=C1CC(CC)CP1>>CC[C@@H]1C[C@H]2CP2C1,220 ± 9,-20 ± 2
C=C1CC(CC)CP1>>C=C(C)P/C=C/CC,355 ± 9,+73 ± 2
C=C1CC(CC)CP1>>C=PC(=C)CCCC,397 ± 2,+74 ± 2
C=NC(C)=C=CN>>CC1=NC/C1=C\N,118 ± 2,-65 ± 2
C=NC(C)=C=CN>>C/N=C(/C)C#CN,152 ± 2,-14 ± 2
C=NC(C)=C=CN>>CC1=C=C[NH2+]C[N-]1,173 ± 2,+128 ± 2
C=NC(C)=C=CN>>C=N/C(C)=C/C=N,203 ± 2,-81 ± 2
C=NC(C)=C=CN>>CC1=C(C=N)N1C,234 ± 2,+134 ± 2
C/C=C(/F)C#CS>>C/C=C(/F)C=C=S,177 ± 2,-59 ± 2
C/C=C(/F)C#CS>>C=CC(F)=C=CS,192 ± 2,+8 ± 2
CSCCC(Br)=C(C)C>>Br.CSCC=C=C(C)C,266 ± 3,+126 ± 3
CSCCC(Br)=C(C)C>>C=C(Br)C(C)(C)C.C=S,339 ± 9,+113 ± 3
C=C=NCC.O=CC(O)(O)O>>CC/N=C(/C)OC(O)(O)C=O,71 ± 3,-120 ± 3
C=C=NCC.O=CC(O)(O)O>>C=C(/N=C/C)C(O)C(O)(O)O,155 ± 3,-130 ± 3
C=C=NCC.O=CC(O)(O)O>>C=C(NCC)O[C]C(O)(O)O,194 ± 3,+125 ± 3
C=C=NCC.O=CC(O)(O)O>>C=C=NC(OCC)C(O)(O)O,247 ± 3,-54 ± 3